Loss of hydrogen chloride, calculated barrier and reaction energy (gas phase, no zero-point energy; products apart; closed-shell steps only; from a machine-learned potential)

(barrier, reaction energy; kcal/mol)
NC1(Cl)CCP1 | Cl.N=C1CCP1 | 25.3 ± 0.4 | 16.9 ± 0.4
CC(C)(Cl)B(CCF)N=O | C=C(C)B(CCF)N=O.Cl | 48.9 ± 2.2 | 18.2 ± 2.1
CC[C@@](N)(C#N)[C@H](C)Cl | C=CC(N)(C#N)CC.Cl | 58.9 ± 0.6 | 21.8 ± 0.6
O=C(CBr)C(=O)CCCl | C=CC(=O)C(=O)CBr.Cl | 60.7 ± 0.6 | 17.8 ± 0.6
C[Si](C)(Cl)COC(F)(F)F | C=[Si](C)COC(F)(F)F.Cl | 83.4 ± 0.7 | 82.1 ± 0.7